Loss of hydrogen cyanide: 7 computed examples (gas phase, electronic energies; products apart; closed-shell steps only)

(barrier, reaction energy; kcal/mol)
C=NC(C)(/C=C\Br)NN | C#N.C/C(=C\CBr)NN | 40 ± 1 | -5 ± 1
C=C=C(Cl)SC#N | C#CC(=S)Cl.C#N | 61 ± 1 | 18 ± 1
C=NC(C)(C)C1CN1C | C#N.CC(C)C1CN1C | 72 ± 2 | 2 ± 1
C=CC(C)(C=N)OC(C)C | C#N.C/C=C(\C)OC(C)C | 43 ± 1 | 3 ± 1
C/C(O)=C(\Cl)OC#N | C#N.CC(=O)C(=O)Cl | 50 ± 2 | -19 ± 1
C=NC/C(C)=C(\O)C(N)CC | C#N.C=C(C)[C@H](O)[C@@H](N)CC | 54 ± 1 | 7 ± 1
C=NC(C)(/C=C\Br)NN | C#N.C/C(=C/CBr)NN | 41 ± 1 | -4 ± 1